Calculated barriers (electronic energies, gas phase; relative to separate molecules; machine-learned potential, ±0.7 kcal/mol)

Reactant: C/C=C(\C)[C@@]1(N)N[C@H]1Br
Product: C/C=C(\C)C(N)(Br)C=N
Barrier: 21 kcal/mol

Reactant: C/C=C(\C)[C@@]1(N)N[C@H]1Br
Product: C/C=C(\C)C(=N)C(N)Br
Barrier: 73 kcal/mol

Reactant: C/C=C(\C)[C@@]1(N)N[C@H]1Br
Product: CC[C@]1(C)N[C@@]12N[C@H]2Br
Barrier: 77 kcal/mol

Reactant: N/N=C(\F)P.N=C/C=C\F
Product: NC(/C=C\F)N(N)C(F)=P
Barrier: 17 kcal/mol

Reactant: N/N=C(\F)P.N=C/C=C\F
Product: N/C=C\C(F)N/N=C(\F)P
Barrier: 32 kcal/mol

Reactant: N/N=C(\F)P.N=C/C=C\F
Product: N=CCC(F)N(N)C(F)=P
Barrier: 36 kcal/mol

Reactant: N/N=C(\F)P.N=C/C=C\F
Product: N=CCC(F)N/N=C(\F)P
Barrier: 52 kcal/mol